Lowest calculated barriers found (gas phase, electronic energies; products apart, ions in contact; closed-shell steps only)

# COC(C)/C(O)=C(\C)F
- C/C=C(/O)C(C)F.C=O: barrier 57.7 ± 0.7 kcal/mol   reaction energy +11.2 ± 0.6 kcal/mol
- COC(C)C(C)=C=O.F: barrier 60.9 ± 0.6 kcal/mol   reaction energy +6.6 ± 0.6 kcal/mol
- CC(F)=C=O.CCOC: barrier 101.4 ± 0.6 kcal/mol   reaction energy +34.0 ± 0.6 kcal/mol

* * *

# C1CCNSCC1
- NCCCCC=S: barrier 57.6 ± 0.5 kcal/mol   reaction energy +7.1 ± 0.5 kcal/mol
- N=CCCCCS: barrier 67.2 ± 2.1 kcal/mol   reaction energy +2.2 ± 0.5 kcal/mol
- C=CCCCSN: barrier 75.1 ± 0.5 kcal/mol   reaction energy +12.0 ± 0.5 kcal/mol
- C=NSCCCC: barrier 107.2 ± 0.5 kcal/mol   reaction energy +11.2 ± 0.5 kcal/mol

* * *

# NC(=S)OC(Cl)=C=S
- NC(=O)SSC#CCl: barrier 26.9 ± 0.6 kcal/mol   reaction energy -5.2 ± 0.6 kcal/mol
- N=C=S.O=C(Cl)C=S: barrier 38.0 ± 0.7 kcal/mol   reaction energy -10.4 ± 0.6 kcal/mol
- NC(=O)SC(Cl)=C=S: barrier 42.6 ± 2.1 kcal/mol   reaction energy -19.1 ± 0.6 kcal/mol
- N=C(S)OC(Cl)=C=S: barrier 42.6 ± 0.6 kcal/mol   reaction energy +12.5 ± 0.6 kcal/mol
- N=C=S.OC(Cl)=C=S: barrier 44.1 ± 0.6 kcal/mol   reaction energy +14.4 ± 0.6 kcal/mol

* * *

# C=C1SCC2=C1C(C)N2
- C=C1SCC(=N)/C1=C/C: barrier 25.1 ± 0.6 kcal/mol   reaction energy -24.8 ± 0.6 kcal/mol
- C=C1SCC(=N)/C1=C\C: barrier 30.2 ± 0.6 kcal/mol   reaction energy -24.4 ± 0.6 kcal/mol
- C=C1SC[C@H]2N3[C@H](C)[C@]123: barrier 67.7 ± 0.7 kcal/mol   reaction energy +9.4 ± 0.6 kcal/mol
- C=C1SC[C@H]2N3[C@@H](C)[C@]123: barrier 68.2 ± 0.7 kcal/mol   reaction energy +7.2 ± 0.6 kcal/mol

* * *

# CSS[C@]1(C)NS[C@H]1/C=N\O
- CSSC(C)(/C=C/N=O)NS: barrier 51.6 ± 0.8 kcal/mol   reaction energy +15.4 ± 0.8 kcal/mol

* * *

# N[C@H]1OC[C@@H](O)[C@@H]1CBr
- N=C[C@@H](CBr)[C@H](O)CO: barrier 55.9 ± 0.6 kcal/mol   reaction energy +7.7 ± 0.6 kcal/mol
- C=CC(O)COC=[NH2+].[Br-]: barrier 58.8 ± 0.6 kcal/mol   reaction energy +44.1 ± 0.6 kcal/mol
- NC(CCBr)OCC=O: barrier 88.9 ± 0.7 kcal/mol   reaction energy +9.8 ± 0.6 kcal/mol
- N=COCC(O)CCBr: barrier 99.5 ± 0.6 kcal/mol   reaction energy +8.9 ± 0.6 kcal/mol